Computed barriers for different R in [R]NC(=S)NCC(=O)O ([1,3] hydrogen shift) (gas phase, electronic energies; lowest routes found; from a machine-learned potential, ±0.7 kcal/mol)

R = propynyl: CC#CNC(=S)NCC(=O)O → CC#C/N=C(/S)NCC(=O)O

| R | barrier relative to R = H (kcal/mol) | reaction energy (kcal/mol) |
|---|---|---|
| H | 0.0 | 13.5 |
| bromo | -13.2 | 7.4 |
| ethyl | -1.4 | 19.1 |
| propynyl | -7.3 | 11.7 |
| difluoromethyl | -4.6 | 14.4 |
(R = H: 42.8 kcal/mol)